[R]CC(=O)O with hydroxylamine (addition): computed barriers for 15 substituents R (electronic energies, gas phase; relative to separate molecules; closed-shell steps only; lowest routes found; from a machine-learned potential, ±0.6 kcal/mol)

R = oxiranyl: NO.O=C(O)CC1CO1 → ONC(O)(O)CC1CO1

barrier, reaction energy (kcal/mol)
methoxycarbonyl: 29.1, -4.3
oxiranyl: 29.4, -4.3
carbamoyl: 29.9, -4.2
amino: 29.9, -3.4
aminomethyl: 30.9, -3.0
2-thienyl: 31.0, -4.8
dimethylphosphino: 34.2, -1.0
fluoro: 34.4, -4.8
H: 34.8, -1.6
difluoromethyl: 35.1, -3.4
cyclobutyl: 36.3, 0.2
chloro: 39.1, -5.5
methylthio: 40.0, -4.1
tert-butyl: 41.4, 2.8
2-hydroxyethyl: 43.4, 0.1